Computed reactions, easiest found (gas phase, electronic energies; ±1.3 kJ/mol)

Reactions of COCC[CH+]CCO
  C/[O+]=C/C(C)CCO   barrier 55 kJ/mol   reaction energy -148 kJ/mol